Easiest reactions found, calculated (gas phase, electronic energies; reactants and products apart; closed-shell steps only; from a machine-learned potential)

product, barrier, reaction energy (kcal/mol)

Start: C=C(C)c1occc1O
CC(C)=C1OC=CC1=O	24.7 ± 0.4	-7.2 ± 0.4  ([1,5] hydrogen shift)
C=C(C)C1OC=CC1=O	71.5 ± 0.4	-1.0 ± 0.4
C.C=C=C1OC=CC1=O	84.0 ± 0.4	34.3 ± 0.4  (loss of methane)

---

Start: CC[Si]1(C)C=NCC1
CC[Si]1(C)[C]NCC1	78.1 ± 0.6	34.4 ± 0.6  ([1,2] hydrogen shift)
CC[Si@]1(C)CN2C[C@H]21	78.6 ± 0.6	33.5 ± 0.6
CC.C[Si]1=CN=CC1	79.1 ± 0.6	48.3 ± 0.6  (loss of ethane)
C.CC[Si]1=CN=CC1	80.4 ± 0.6	48.6 ± 0.6  (loss of methane)
C=C.C[SiH]1C=NCC1	87.2 ± 0.6	34.1 ± 0.6  (loss of ethylene)
CC.C[Si]1=CCN=C1	93.9 ± 0.6	48.8 ± 0.6  (loss of ethane)
C/C=N\C=[Si](\C)CC	101.0 ± 0.6	38.2 ± 0.6

---

Start: CS(=O)(=O)COCCCl
CS(=O)(O)=COCCCl	63.9 ± 0.6	52.7 ± 0.6  ([1,3] hydrogen shift)
C=S(=O)(O)COCCCl	66.8 ± 0.6	46.3 ± 0.6  ([1,3] hydrogen shift)
C=COCS(C)(=O)=O.Cl	67.2 ± 0.6	17.2 ± 0.6  (loss of hydrogen chloride)
CS1(=O)(O)COC1CCl	77.5 ± 0.7	58.3 ± 0.6
CS1(=O)(OCCCl)CO1	93.1 ± 0.6	57.6 ± 0.6

---

Start: CC[C@H](C)[C@@H](C)NC
C.CCC(C)/C=N/C	81.8 ± 2.1	10.6 ± 0.6  (loss of methane)
C.C/C=C/C(C)NC	94.7 ± 2.1	18.0 ± 0.6  (loss of methane)
C=CNC.CCCC	107.5 ± 0.6	18.2 ± 0.6

---

Start: COCC=O.F
COCC(O)F	33.0 ± 0.4	-13.7 ± 0.4  (addition)
CO.O=CCF	66.8 ± 0.4	5.3 ± 0.4
CF.O=CCO	68.3 ± 0.5	0.6 ± 0.4

---

Start: COCC=O.O
COCC(O)O	34.3 ± 0.2	-12.9 ± 0.2  (addition)
COCC(=O)O.[H][H]	71.3 ± 0.2	-1.8 ± 0.2